Lowest calculated barriers found (gas phase, electronic energies; reactants and products apart; closed-shell steps only)

From C[C@H](C(=S)Cl)[C@H]1BO1

| product | barrier (kcal/mol) | reaction energy (kcal/mol) | kind |
|---|---|---|---|
| C[C@@H]1C(=S)[C@H]1OBCl | 21 ± 1 | -21 ± 1 |  |
| C/C(=C/BO)C(=S)Cl | 44 ± 1 | -30 ± 1 |  |
| CC1=C(Cl)[SH+][BH-]2OC21 | 61 ± 1 | 2 ± 1 |  |

* * *

From C=C1ON(O)C1=C.NNCCNO

| product | barrier (kcal/mol) | reaction energy (kcal/mol) | kind |
|---|---|---|---|
| C=C1ON(O)C1CN(O)CCNN | 41 ± 1 | -24 ± 1 | addition |

* * *

From C=C=COc1conn1.Cn1oc(=S)c(=O)n1O

| product | barrier (kcal/mol) | reaction energy (kcal/mol) | kind |
|---|---|---|---|
| C=C=COC1(On2c(=O)c(=S)on2C)CON=N1 | 40 ± 1 | -6 ± 1 | addition |

* * *

From OC1=[BH-]C1=[SH+]

| product | barrier (kcal/mol) | reaction energy (kcal/mol) | kind |
|---|---|---|---|
| B=C(O)C=S | 52 ± 1 | 25 ± 1 |  |
| BC(S)=C=O | 61 ± 1 | -9 ± 1 |  |
| OC#CBS | 61 ± 1 | -8 ± 1 |  |
| O/C=[BH-]/C#[S+] | 66 ± 1 | 5 ± 1 |  |
| O=C=[BH-]C=[SH+] | 72 ± 1 | -14 ± 1 |  |
| O[BH-]=C=C=[SH+] | 73 ± 1 | -32 ± 1 |  |

* * *

From CNC(O)(O)C(C)N

| product | barrier (kcal/mol) | reaction energy (kcal/mol) | kind |
|---|---|---|---|
| CC(N)C(=O)O.CN | 33 ± 1 | 3 ± 1 | loss of methylamine |
| CNC(=O)C(C)N.O | 38 ± 1 | -5 ± 1 | loss of water |

* * *

From N=CC1(O)CCCO1

| product | barrier (kcal/mol) | reaction energy (kcal/mol) | kind |
|---|---|---|---|
| N=CC(=O)CCCO | 42 ± 1 | 7 ± 1 |  |
| N=CC1=CCCO1.O | 67 ± 1 | 17 ± 1 | loss of water |
| CCCOC(=O)C=N | 81 ± 1 | -5 ± 1 |  |
| N=C=C(O)CCCO | 81 ± 1 | 30 ± 1 |  |
| N=C=C1CCCO1.O | 83 ± 1 | 36 ± 1 | loss of water |
| C=CCC(O)(O)C=N | 85 ± 1 | 9 ± 1 |  |
| N=C/C(O)=C/CCO | 86 ± 1 | 8 ± 1 |  |

* * *

From C=CC(C)(O)C(C)(C)SC

| product | barrier (kcal/mol) | reaction energy (kcal/mol) | kind |
|---|---|---|---|
| CSC(C)(C)[C@]1(C)O[C@H]1C | 68 ± 1 | 6 ± 1 |  |
| C=C=C(C)C(C)(C)SC.O | 78 ± 1 | 21 ± 1 | loss of water |
| C=CC(C)=O.CSC(C)C | 84 ± 1 | 8 ± 1 |  |
| C.C=CC(=O)C(C)(C)SC | 94 ± 1 | 4 ± 1 | loss of methane |
| C=C(C)SC.C=C[C-](C)[OH2+] | 96 ± 1 | 101 ± 1 |  |

* * *

From N=C1OCNOC1(F)C(=O)Cl

| product | barrier (kcal/mol) | reaction energy (kcal/mol) | kind |
|---|---|---|---|
| C=NOC(F)(C(N)=O)C(=O)Cl | 37 ± 1 | -17 ± 1 |  |
| C=NOC(F)(C(=N)O)C(=O)Cl | 41 ± 1 | -4 ± 1 |  |
| N=C1OC[NH+]([O-])C1(F)C(=O)Cl | 55 ± 2 | 22 ± 1 | [1,2] shift of a group |
| N=COC(=N)C(O)(F)C(=O)Cl | 56 ± 2 | -41 ± 1 |  |
| F.N=COC(=N)C(=O)C(=O)Cl | 62 ± 1 | -26 ± 1 | loss of hydrogen fluoride |
| N#CC(F)(ONCO)C(=O)Cl | 64 ± 1 | 7 ± 1 |  |